Isomers by computed energy, kcal/mol (electronic energies, gas phase; best shapes found; machine-learned potential, ±0.5 kcal/mol)

| isomer | energy |
|---|---|
| BOC(C)(C)C=N | 0.0 |
| CC1=[O+][BH2-]C(N)C1 | 9.7 |
| BO[C@@]1(C)C[C@@H]1N | 13.5 |